Loss of ethylene, calculated reaction energy (gas phase, no zero-point energy; products apart; closed-shell steps only)

reaction energy in kJ/mol
C=C(N=O)OCC | C=C.CC(=O)N=O | +47 ± 9
CCOC(=O)OO | C=C.O=C(O)OO | +79 ± 1
CCNC(=N)S/C=N/C | C/N=C/SC(=N)N.C=C | +92 ± 3
CCOC(C)(Cl)C(N)(N)Cl | C=C.CC(O)(Cl)C(N)(N)Cl | +73 ± 3
CCNC(=O)[C@@]1(C)C[C@@H]1O | C=C.C[C@]1(C(=N)O)C[C@@H]1O | +154 ± 3
CCN(C)C(N)=O | C/N=C(/N)O.C=C | +161 ± 2
CCC(F)=C=C(C)F | C=C.CC(F)C#CF | +193 ± 2
C#CC(C)(CC#CC)OCC | C#CC(C)(O)CC#CC.C=C | +67 ± 2
CCOP(N)OC | C=C.COP(N)O | +71 ± 2
C=C(N=O)OCC | C=C.C=C(O)N=O | +52 ± 2
CCN(C)C(N)=O | C=C.CNC(N)=O | +87 ± 2
C/C=C(\C#N)CC | C=C.CC=C=C=N | +288 ± 2